Calculated reaction energies (gas phase, electronic energies; products apart; ±0.5 kcal/mol)

# COC(O)/C(CO)=C(\C)O
  C=C(C(C)=O)C(O)OC.O   energy change 2 kcal/mol
  C/C(O)=C(\C=O)CO.CO   energy change 6 kcal/mol
  C=O.CC(O)/C(=C/O)CO   energy change 21 kcal/mol
  C=C(O)/C(=C/OC)CO.O   energy change 18 kcal/mol
  CC(=O)/C(=C/O)CO.CO   energy change 4 kcal/mol